Computed reactions and barriers (gas phase, no zero-point energy; products apart; closed-shell steps only; from a machine-learned potential)

CO[C:2](C[CH2:3]C#CSC)=[CH2:1] → CO[C@:2]1([CH3:1])C[C@@H:3]1C#CSC (rearrangement): broken C3–H4; formed C1–H4, C2–C3; barrier 74.4 ± 2.1 kcal/mol; ΔE = +10.9 ± 0.7 kcal/mol

C=[C:1]([CH2:2]CC#CSC)[O:3]C → C=[C:1]=[CH:2]CC#CSC.C[OH:3] (loss of methanol): broken C1–O3, C2–H4; formed O3–H4; barrier 85.0 ± 0.7 kcal/mol; ΔE = +35.7 ± 0.7 kcal/mol

C=[C:1](CCC#CSC)[O:2][CH3:3] → C=[CH:1]CCC#CSC.[O:2]=[CH2:3] (loss of formaldehyde): broken C1–O2, C3–H4; formed C1–H4; barrier 104.1 ± 0.7 kcal/mol; ΔE = +17.8 ± 0.7 kcal/mol

C/C([O-])=[CH:1]\C(=O)CP(C)[CH3:2] → CC(=O)[CH2:1]C(=O)CP(C)[CH2-:2] ([1,5] hydrogen shift): broken C2–H3; formed C1–H3; barrier 38.1 ± 0.7 kcal/mol; ΔE = +35.5 ± 0.7 kcal/mol

C/C([O-])=[CH:2]\C(=O)[CH2:1][P:3](C)C → CC(=O)[CH:2](C([O-])=[CH2:1])[P:3](C)C ([1,3] shift of a group): broken C1–P3; formed C2–P3; barrier 54.3 ± 0.7 kcal/mol; ΔE = +16.9 ± 0.7 kcal/mol

CP(C)CC(=O)/[CH:1]=C(/[O-])[CH3:2] → CP(C)CC(=O)[CH2:1]C([O-])=[CH2:2] ([1,3] hydrogen shift): broken C2–H3; formed C1–H3; barrier 70.2 ± 0.7 kcal/mol; ΔE = +17.8 ± 0.7 kcal/mol